Ring closure (ring of 4), calculated (electronic energies, gas phase; closed-shell steps only)

barrier, reaction energy in kcal/mol
- BN(ONBr)C(C)O → CC(O)N1[BH2-][NH+](Br)O1: 18.9 ± 0.6, 14.2 ± 0.6
- C=C(C)/C(=C\C)C(=N)OC → COC(=N)C1=C(C)CC1C: 44.8 ± 0.7, 2.5 ± 0.7
- C/C=C\N=C(/N)F → C[C@H]1C=N[C@@]1(N)F: 52.1 ± 0.5, 14.2 ± 0.5
- C=NC(=C=S)N/N=N/C → C/N=N/NC1=NCC1=S: 22.6 ± 0.7, -11.2 ± 0.6
- BN(N)/C=N/C → C[N+]1=CN(N)[BH2-]1: 22.4 ± 0.4, 10.8 ± 0.4
- C=C(O)/N=C1/CCCC1=S → OC1=NC2(CCCC2=S)C1: 22.8 ± 0.7, -9.4 ± 0.7
- C=N/C(=C/C)SN → CC1CN=C1SN: 34.0 ± 0.5, -2.4 ± 0.5
- CC(C)/C(F)=C\C=O → CC(C)C1(F)C=CO1: 44.3 ± 0.6, 21.7 ± 0.6
- C=CC(=C)N(C)C#N → CN(C#N)C1=CCC1: 42.6 ± 0.6, 5.9 ± 0.6
- C=C1NNCC1=C(C)C → CC1(C)CC2=C1CNN2: 61.3 ± 0.6, 24.1 ± 0.6
- C=C(C)C1=COC1 → CC1=C2COC2C1: 57.3 ± 0.3, 36.2 ± 0.3
- NC1=CSC/C1=C\Cl → NC1=C2CS[C@H]1[C@H]2Cl: 82.0 ± 0.6, 68.2 ± 0.6